Computed reactions and their energies (electronic energies, gas phase; reactants and products apart; machine-learned potential)

reaction, reaction energy (eV)
C1C2SSSN12.C=C=NC(=O)O -> C=C(N=C(O)O)[C@@H]1[C@H]2SSSN21 | -1.09 ± 0.04
C1C2SSSN12.C=C=NC(=O)O -> C=C(N=C(O)O)C12CN1SSS2 | -1.08 ± 0.04
CC1=C(C)C2(CCO1)OCS2 -> C=S.CC1=C(C)C(=O)CCO1 | +0.14 ± 0.04
CC1=C(C)C2(CCO1)OCS2 -> C=O.CC1=C(C)C(=S)CCO1 | +0.18 ± 0.04
CC1=C(C)C2(CCO1)OCS2 -> C=C.CC(=O)/C(C)=C1/OCS1 | +1.00 ± 0.03
CC1=C(C)C2(CCO1)OCS2 -> C=C.CC(=O)/C(C)=C1\OCS1 | +1.02 ± 0.03
CC1=C(C)C2(CCO1)OCS2 -> C=C=C(C)C1(CCO)OCS1 | +1.43 ± 0.03
CO[C@@]1(N)CC[C@H]1O -> CO.N[C]CCC=O | +1.87 ± 0.02
CO[C@@]1(N)CC[C@H]1O -> CO.N=C1CCC1O | +0.81 ± 0.02
CO[C@@]1(N)CC[C@H]1O -> CCC(O)C(=N)OC | -0.73 ± 0.02
CO[C@@]1(N)CC[C@H]1O -> COC1=CCC1O.N | +1.00 ± 0.02
CO[C@@]1(N)CC[C@H]1O -> CCC(N)(C=O)OC | -0.42 ± 0.02
CC(=C=S)C1=CCC=C1 -> CC(=C=S)C1=CC=CC1 | -0.04 ± 0.03
CC(=C=S)C1=CCC=C1 -> S=C1C/C1=C1/C=CCC1 | +1.01 ± 0.03
CC(=C=S)C1=CCC=C1 -> C[C@@]12C(=S)[C@H]3C=C1[C@@H]2C3 | +2.79 ± 0.03
CC(=S)/C(F)=C1\NC1=O -> C/C([S-])=C(\F)C(=N)C#[O+] | +0.13 ± 0.09
CC(=S)/C(F)=C1\NC1=O -> C/C([S-])=C(/F)C(=N)C#[O+] | +0.40 ± 0.09
BC[Si@@]12S[C@@H](C)[C@@H]1CC2=C=C -> BC[Si](=S)C(=C=C)C/C=C/C | -0.12 ± 0.03
BC[Si@@]12S[C@@H](C)[C@@H]1CC2=C=C -> B/C=[Si]1/S[C@@H](C)[C@@H]1CC#CC | +0.39 ± 0.03
BC[Si@@]12S[C@@H](C)[C@@H]1CC2=C=C -> BC[Si](=C=C=C)SC(C)C=C | +1.30 ± 0.03
BC[Si@@]12S[C@@H](C)[C@@H]1CC2=C=C -> BC[Si@@H]1C(=C=C)C[C@H]1C(C)=S | +0.96 ± 0.03
C/C(=C/O)C1=CC1 -> CC(C=O)=C1CC1 | -0.89 ± 0.01
C/C(=C/O)C1=CC1 -> CC=C=C(C)C=O | -1.16 ± 0.01
C1=CCNSC=1 -> C#CC=S.C=N | +0.62 ± 0.02
C1=CCNSC=1 -> C#C/C=C\NS | -0.30 ± 0.02
C#CC1(N)CN1.CNOC=C=O -> CN/C=C(\C(=O)C=O)C1(N)CN1 | -4.83 ± 0.04
C#CC1(N)CN1.CNOC=C=O -> CN(/C=C/C1(N)CN1)OC=C=O | -1.70 ± 0.04
C/N=C(\Br)CN(C)N -> C=C(Br)NC.CN=N | +0.87 ± 0.02
C/N=C(\Br)CN(C)N -> C=N[C-](Br)C[NH+](C)N | +1.94 ± 0.03
C/N=C(\Br)CN(C)N -> CN/C(Br)=C/N(C)N | +0.50 ± 0.02
COC(=N)Cl.OC12CN1C2 -> COC(N)(Cl)OC12CN1C2 | -0.47 ± 0.03
COC(=N)Cl.OC12CN1C2 -> CO.N=C(Cl)OC12CN1C2 | +0.27 ± 0.03
CC(=S)N(C)C=O -> C=C([S-])/[N+](C)=C\O | +1.62 ± 0.02
CC(=S)N(C)C=O -> C/N=C/OC(C)=S | +1.11 ± 0.02
CC(=S)N(C)C=O -> C=C(S)N(C)C=O | +0.59 ± 0.02
CC(=S)N(C)C=O -> CO/C=N/C(C)=S | +0.79 ± 0.02
CC(=S)N(C)C=O -> C=NC=O.CC=S | +1.85 ± 0.02